Isomers, calculated energies in kJ/mol (electronic energies, gas phase; best shapes found; ±1.8 kJ/mol)

C=C(C)NCBr < CC(C)=NCBr < C/N=C(/C)CBr
0, 2, 14